Calculated reactions (gas phase, electronic energies; machine-learned potential, ±2 kJ/mol)

# O=C1OCCC1Oc1ccccc1

| product | barrier (kJ/mol) | kind |
|---|---|---|
| O=C1C=CC=CC1.O=C1C=CCO1 | 229 |  |
| O=C1C=CC=CC1OC1=CCCO1 | 271 | [3,3] sigmatropic shift |
| O=CCC(C=O)Oc1ccccc1 | 335 |  |
| C=CC(Oc1ccccc1)C(=O)O | 365 |  |